Computed reactions, easiest found (gas phase, electronic energies; products apart; machine-learned potential, ±3 kJ/mol)

Start: CCC1=C=COCS1

| product | reaction energy (kJ/mol) | barrier (kJ/mol) | kind |
|---|---|---|---|
| C=S.CCC#CC=O | +46 | 107 | retro-[4+2] cycloaddition |
| C#CC(=S)CC.C=O | +44 | 133 | retro-[4+2] cycloaddition |
| CCC#CCOC=S | -49 | 240 |  |

Start: C=C=C=C(C)N=C=CC

| product | reaction energy (kJ/mol) | barrier (kJ/mol) | kind |
|---|---|---|---|
| C=C=C1C(C)=N/C1=C\C | -62 | 119 | ring closure (ring of 4) |
| C=C=CC1(C)N=C1C=C | -10 | 235 |  |
| C=C=C1C(C)=CN=C1C | -188 | 252 |  |
| C=C=C=C(C)/N=C\C=C | -34 | 304 | [1,3] hydrogen shift |

Start: C#C/C=C(/C)NC(C)=S

| product | reaction energy (kJ/mol) | barrier (kJ/mol) | kind |
|---|---|---|---|
| C#C/C=C(C)\N=C(/C)S | +33 | 147 | [1,3] hydrogen shift |
| C#C[C@H]1C(C)=[NH+][C@@]1(C)[S-] | +178 | 223 | ring closure (ring of 4) |

Start: CCC(C)(CP)/C(O)=N/C

| product | reaction energy (kJ/mol) | barrier (kJ/mol) | kind |
|---|---|---|---|
| C=P.CC/C(C)=C(/O)NC | +150 | 185 |  |
| CCC1(C)CP/C1=N\C.O | +58 | 294 | loss of water |
| CCC1(C)CPN(C)C1=O.[H][H] | -32 | 307 | loss of hydrogen |
| CCC(C)(/C=N/C)CPO | -32 | 333 |  |